Isomers, calculated energies in kcal/mol (electronic energies, gas phase; best shapes found; ±0.8 kcal/mol)

isomer,energy
O=C1C=NC=CC1,0.0
C=C/C=N/C=C=O,22.7
C=C=C/N=C\C=O,42.6
C/C=C/N=C=C=O,44.6
C=C=CNC=C=O,48.6

isomer,energy
N[C@@H]1C(F)=CC[C@@H]1S,0.0
F[C@@]12CC[C@H](S)[C@@H]1N2,7.2
N/C=C(\F)CCC=S,10.6
NC/C(F)=C\CC=S,15.6

isomer,energy
C=CC(=C)CC([O-])c1cccs1,0.0
[CH2-]/C=C1\COC(c2cccs2)C1,10.6
C=C1[CH-]COC(c2cccs2)C1,11.4
[CH2-]/C=C1/COC(c2cccs2)C1,11.5
C=CC(=C)C[C-](O)c1cccs1,16.2
C=CC(=C)CC(O)c1[c-]ccs1,16.8

isomer,energy
C=C(F)/C=S(/C)[O-],0.0
CC(F)=C=S(C)[O-],7.1
C=C(F)CS(=C)[O-],12.7
[CH2-]/C(F)=C\[S+]([CH2-])O,30.1

isomer,energy
C=C1C=C(C[C@@H](C)S)[C@H]1CCl,0.0
C=C=C/C(=C\CCl)CC(C)S,5.3
C#C/C=C(\CCCl)CC(C)S,6.4
CC1=C[C@]2(C[C@@]2(C)S)[C@H]1CCl,7.2
C[C@@H](S)CC1=C(CCl)[C@H]2C[C@@H]12,17.9

isomer,energy
C#CC(=C)CC([O-])c1cccs1,0.0
C=C1[C-]=COC(c2cccs2)C1,0.3
[CH-]=C1OC(c2cccs2)CC1=C,7.0
[CH-]=C=C1COC(c2cccs2)C1,8.3
C#C/C([CH2-])=C\C(O)c1cccs1,9.4
C#CC(=[CH-])CC(O)c1cccs1,15.9
C#CC(=C)C[C-](O)c1cccs1,16.3
C#CC(=C)CC(O)c1[c-]ccs1,16.5